Computed reactions, easiest found (gas phase, no zero-point energy; reactants and products apart)

reactant: C=C1CC12CN2
product: C=C1CC(=N)C1
barrier: 45.9 ± 2.0 kcal/mol
reaction energy: -38.5 ± 0.4 kcal/mol

reactant: C=C1CC12CN2
product: C=C1C=C1CN
barrier: 75.6 ± 0.4 kcal/mol
reaction energy: -3.4 ± 0.4 kcal/mol

reactant: C=C1CC12CN2
product: C=C(C)C1=NC1
barrier: 80.5 ± 0.5 kcal/mol
reaction energy: -27.3 ± 0.4 kcal/mol

reactant: C=C(F)C(=S)Cl.OCC(Cl)Br
product: F/C(COCC(Cl)Br)=C(/S)Cl
barrier: 24.3 ± 0.8 kcal/mol
reaction energy: -4.5 ± 0.8 kcal/mol

reactant: C=C(F)C(=S)Cl.OCC(Cl)Br
product: C=C(F)[C@](S)(Cl)OC[C@H](Cl)Br
barrier: 34.6 ± 0.8 kcal/mol
reaction energy: -7.2 ± 0.8 kcal/mol

reactant: C=C(F)C(=S)Cl.OCC(Cl)Br
product: C=C(F)C(=S)OCC(Cl)Br.Cl
barrier: 34.6 ± 0.8 kcal/mol
reaction energy: -8.9 ± 0.8 kcal/mol

reactant: C=C(F)C(=S)Cl.OCC(Cl)Br
product: OCC(Cl)(Br)C/C(F)=C(\S)Cl
barrier: 49.8 ± 0.8 kcal/mol
reaction energy: -19.6 ± 0.8 kcal/mol

reactant: C=C(F)C(=S)Cl.OCC(Cl)Br
product: C/C(F)=C(/Cl)SOCC(Cl)Br
barrier: 50.0 ± 0.8 kcal/mol
reaction energy: -2.7 ± 0.8 kcal/mol

reactant: N=C[C@H](F)[C@]1(Br)CN1
product: N[C@@H](Br)[C@H](F)C1=NC1
barrier: 38.9 ± 0.6 kcal/mol
reaction energy: +5.3 ± 0.6 kcal/mol

reactant: N=C[C@H](F)[C@]1(Br)CN1
product: Br.N=CC(F)C1=NC1
barrier: 46.5 ± 0.6 kcal/mol
reaction energy: +26.6 ± 0.6 kcal/mol

reactant: N=C[C@H](F)[C@]1(Br)CN1
product: N=CC(F)C(=N)CBr
barrier: 50.9 ± 0.6 kcal/mol
reaction energy: -17.8 ± 0.6 kcal/mol

reactant: N=C[C@H](F)[C@]1(Br)CN1
product: N=C/C(F)=C(/Br)CN
barrier: 62.1 ± 0.6 kcal/mol
reaction energy: -12.3 ± 0.6 kcal/mol

reactant: N=C[C@H](F)[C@]1(Br)CN1
product: N/C=C(/F)C1(Br)CN1
barrier: 68.4 ± 0.6 kcal/mol
reaction energy: -0.5 ± 0.6 kcal/mol

reactant: N=C[C@H](F)[C@]1(Br)CN1
product: F.N=C=CC1(Br)CN1
barrier: 77.7 ± 0.6 kcal/mol
reaction energy: +16.4 ± 0.6 kcal/mol

reactant: C=C1OC(N)NS1
product: C=C([O-])S/[NH+]=C\N
barrier: 16.9 ± 0.5 kcal/mol
reaction energy: +15.9 ± 0.5 kcal/mol

reactant: C=C1OC(N)NS1
product: C=C(O)S/N=C/N
barrier: 26.8 ± 0.5 kcal/mol
reaction energy: +0.3 ± 0.5 kcal/mol

reactant: C=C1OC(N)NS1
product: N=CN.O=C1CS1
barrier: 29.4 ± 0.5 kcal/mol
reaction energy: +9.0 ± 0.5 kcal/mol

reactant: C=C1OC(N)NS1
product: CC(=O)SNC=N
barrier: 37.8 ± 0.6 kcal/mol
reaction energy: -14.0 ± 0.5 kcal/mol

reactant: C=C1OC(N)NS1
product: C=C(O)SNC=N
barrier: 46.2 ± 0.5 kcal/mol
reaction energy: 0.0 ± 0.5 kcal/mol

reactant: C=C1OC(N)NS1
product: C=C(OC=N)SN
barrier: 59.5 ± 0.5 kcal/mol
reaction energy: +13.5 ± 0.5 kcal/mol